Calculated reactions (electronic energies, gas phase; relative to separate molecules; closed-shell steps only)

reaction, barrier (kJ/mol)
C=C1C=CNC1C>>CC1C/C1=C/C=N,271 ± 2
C=C1C=CNC1C>>C=CC(=C)/C=C\N,312 ± 2
C=C1C=CNC1C>>Cc1cc[nH]c1C,316 ± 2
C=C1C=CNC1C>>C=CC(=C)CC=N,331 ± 2
C=C1C=CNC1C>>CC1=CC=NC1C,343 ± 2
C/C=N/C(=N)C(S)CP>>CC/N=C1\NPCC1S,232 ± 3
C/C=N/C(=N)C(S)CP>>C/C=N/C(=N)C=S.CP,335 ± 3
C/C=N/C(=N)C(S)CP>>C/C=N/C=N.PCC=S,440 ± 3
C[SiH2]C#CF.O=C1N=C1OCCl>>C[Si@@H](C#CF)[C@@H](N=C=O)OCCl,105 ± 4
C[SiH2]C#CF.O=C1N=C1OCCl>>C[Si@@H](C#CF)[C@H](N=C=O)OCCl,106 ± 4
C[SiH2]C#CF.O=C1N=C1OCCl>>C[SiH](C#CF)OC1=C(OCCl)N1,239 ± 4
CO/C(C)=C(\O)C1=CC1(C)S>>CO/C(C)=C(O)/C=C/C(C)=S,175 ± 3
OCN(C#CON1CC1)CS>>[O-]C(=C=[N+](CO)CS)N1CC1,44 ± 3
OCN(C#CON1CC1)CS>>C=O.SCN=C=CON1CC1,144 ± 3
C/C(C=O)=C\Cl.FNC1C=C1>>C=C(C=O)[C@@H](Cl)[C@H]1C[C@H]1NF,104 ± 3
C/C(C=O)=C\Cl.FNC1C=C1>>C[C@@](C=O)(CCl)[C@@H]1C=C1NF,142 ± 3
O=C1CC(=O)ON1>>O=C1CC(O)=NO1,216 ± 2
O=C1CC(=O)ON1>>O=C1C=C([O-])O[NH2+]1,284 ± 2
O=C1CC(=O)ON1>>O=C=CC(=O)NO,291 ± 2
O=C1CC(=O)ON1>>O=c1cc(O)o[nH]1,312 ± 2
C/C=C(/N)C1CCP1>>C=C/C(N)=C/CCP,201 ± 2
C/C=C(/N)C1CCP1>>CC[C@@]1(N)[C@H]2CCP21,206 ± 3
C/C=C(/N)C1CCP1>>CCC(=N)C1CCP1,262 ± 2
C/C=C(/N)C1CCP1>>C/C=C(/N)C=P.C=C,263 ± 9
C/C=C(/N)C1CCP1>>C=C/C(N)=C/PCC,280 ± 2
C/C=C(/N)C1CCP1>>C/[C-]=C(/[NH3+])C1CCP1,307 ± 2